[R]c1ccco1 with cyanomethanide (addition): calculated barriers for 5 substituents R (electronic energies, gas phase; relative to the pair in contact; lowest routes found; ±3 kJ/mol)

R = hydroxymethyl: OCc1ccco1.[CH2-]C#N → N#CCC1C=CO[C-]1CO

barrier, kJ/mol
CS(=O)(=O)c1ccco1.[CH2-]C#N → CS(=O)([O-])=C1OC=CC1CC#N: 45
C=C(C)c1ccco1.[CH2-]C#N → [CH2-]/C(C)=C1/OC=CC1CC#N: 77
O=Cc1ccco1.[CH2-]C#N → N#CCC1C=CO/C1=C/[O-]: 48
N#CCc1ccco1.[CH2-]C#N → N#CC[C-]1OC=CC1CC#N: 115
OCc1ccco1.[CH2-]C#N → N#CCC1C=CO[C-]1CO: 145